Isomers by computed energy, kJ/mol (gas phase, no zero-point energy; best shapes found; from a machine-learned potential, ±2 kJ/mol)

CC1=CC(=O)SC1C < C=C1CC(=O)SC1C < C=C1C=C(O)SC1C < C[C@H]1S[C@@]1(C)C=C=O < C[C@H]1S[C@]1(C)C=C=O < C=C(C=C=O)C(C)S < CC(S)C1=CC(=O)C1
0, 35, 94, 137, 139, 148, 151

C#CC(N)(N)C(C)=C=C=O < C=C=C=C(O)C=C=C(N)N < C#CC(N)(N)C(=C)C#CO < C=C(C#CO)C1(N)NC1=C
0, 13, 76, 81